Hydrogen transfer between molecules: 8 computed examples (gas phase, no zero-point energy; relative to the pair in contact; ±3 kJ/mol)

barrier in kJ/mol
C=[NH2+].NCCO[N+](=O)[O-]>>C=N.[NH3+]CCO[N+](=O)[O-]  9
CS(=O)(=O)CO[N+](=O)[O-].[OH-]>>CS(=O)([O-])=CO[N+](=O)[O-].O  10
C=C[O-].O=CCO[N+](=O)[O-]>>C=CO.O=[N+]([O-])O/C=C/[O-]  25
C=C[O-].O=CCO[N+](=O)[O-]>>C=CO.O=[N+]([O-])O/C=C\[O-]  27
O=N[O-].O=[N+]([O-])CO[N+](=O)[O-]>>O=NO.O=[N+]([O-])OC=[N+]([O-])[O-]  28
CSCO[N+](=O)[O-].[CH2-]C#N>>C=[S+]CON([O-])[O-].CC#N  71
CC(=O)CCO[N+](=O)[O-].[N-]=[N+]=[N-]>>C/C([O-])=C/CO[N+](=O)[O-].[N-]=[N+]=N  74
CC(=O)CCO[N+](=O)[O-].[N-]=[N+]=[N-]>>C=C([O-])CCO[N+](=O)[O-].[N-]=[N+]=N  87